Lowest calculated barriers found (gas phase, electronic energies; reactants and products apart; from a machine-learned potential, ±0.03 eV)

{
 "reactant": "C#CC(C)O/C(Cl)=C/C",
 "reactions_ev": [
  {
   "product": "CC=C=CC(C)C(=O)Cl",
   "barrier": 0.97,
   "reaction_energy": -1.3,
   "type": "[3,3] sigmatropic shift"
  },
  {
   "product": "C#CC=C.CCC(=O)Cl",
   "barrier": 1.58,
   "reaction_energy": -0.24
  }
 ]
}

* * *

{
 "reactant": "FC(=S)/N=C1\\NNO1",
 "reactions_ev": [
  {
   "product": "N=N.O=C=NC(F)=S",
   "barrier": 0.92,
   "reaction_energy": -1.11,
   "type": "retro-[2+2] cycloaddition"
  },
  {
   "product": "F.S=C=NC1=NNO1",
   "barrier": 1.21,
   "reaction_energy": 0.28,
   "type": "loss of hydrogen fluoride"
  }
 ]
}

* * *

{
 "reactant": "C/C([O-])=C/C(=O)COc1ccccc1",
 "reactions_ev": [
  {
   "product": "CC(=O)C1C(=O)COC12C=C[CH-]C=C2",
   "barrier": 1.68,
   "reaction_energy": 1.52,
   "type": "ring closure (ring of 5)"
  }
 ]
}

* * *

{
 "reactant": "C/C(=C\\N)CBr.OC=C=CS",
 "reactions_ev": [
  {
   "product": "C[C@](C=N)(CBr)[C@@H](O)/C=C/S",
   "barrier": 1.28,
   "reaction_energy": -1.61,
   "type": "addition"
  },
  {
   "product": "C[C@@]1(CBr)[C@@H](N)/C(=C/O)[C@H]1S",
   "barrier": 1.32,
   "reaction_energy": -1.49,
   "type": "[2+2] cycloaddition"
  },
  {
   "product": "CC(CN)(CBr)/C(C=S)=C/O",
   "barrier": 1.33,
   "reaction_energy": -1.82,
   "type": "addition"
  }
 ]
}